Calculated relative energies of isomers, kcal/mol (electronic energies, gas phase; best shapes found; from a machine-learned potential)

CC[C@H]1C(N)=N[C@H](C)[C@@H]1C < CC[C@H]1C(=N)N[C@H](C)[C@@H]1C < CC/C=C(N)/N=C(/C)CC
0.0, 1.5 ± 0.7, 22.8 ± 0.7

C=C1CN(C)SS1 < C=NSSC(=C)C < CC(=S)CCN=S
0.0, 6.7 ± 0.5, 23.9 ± 2.1

C=C(C)/C(O)=C\C < CC1C(=O)C1(C)C < C/C=C1/OC1(C)C
0.0, 10.7 ± 0.3, 14.7 ± 0.3

C/C=C(C)/N=C/C1CCC1 < C=C(CC)/N=C/C1CCC1 < CCC1=NC(C2CCC2)C1
0.0, 0.8 ± 0.7, 3.9 ± 0.7